Ring opening, calculated barrier (electronic energies, gas phase; machine-learned potential, ±0.5 kcal/mol)

(barrier; kcal/mol)
COC1(Cl)NS1 | CO/C(Cl)=[NH+]/[S-] | 22
CCCC1=CC(C)O1 | C/C=C/C(=O)CCC | 26
CC1(C)SSC=C1F | CC(C)=C(F)C=S=S | 33
O=CC1=CSCO1 | C=[S+]/C=C(\[O-])C=O | 35
CC1=C(CS)CC1C | C=C(CS)/C(C)=C/C | 36
CC(=O)COC#CC1CN1 | C=[NH+][CH-]C#COCC(C)=O | 44